Computed reactions and their energies (gas phase, no zero-point energy; relative to separate molecules; ±0.5 kcal/mol)

reactant: ClCN=[C:1]=[O:2].[BH3:3]
product: ClC/N=[CH:1]/[O:2][BH2:3]
bonds: broken B3–H4; formed C1–H4, O2–B3
reaction energy: -40 kcal/mol

reactant: N([CH2:1][Cl:4])=[C:2]=[O:3].[BH3:5]
product: N(=[CH2:1])/[C:2](=[O+:3]/[BH3-:5])[Cl:4]
bonds: broken C1–Cl4; formed C2–Cl4, O3–B5
reaction energy: 1 kcal/mol

reactant: Cl[CH2:1]N=[C:2]=[O:3].[BH3:4]
product: Cl/[CH:1]=N/[CH:2]=[O+:3]\[BH3-:4]
bonds: broken C1–H5; formed C2–H5, O3–B4
reaction energy: 0 kcal/mol